Computed reactions, easiest found (gas phase, no zero-point energy; reactants and products apart; closed-shell steps only; from a machine-learned potential)

From CC(C)C(=O)OC(C)(C)C
* C=C(C)C.CC(C)C(=O)O, activation energy 46.8 ± 0.4 kcal/mol; ΔE 16.8 ± 0.4 kcal/mol
* CC(C)(C)O.CC(C)=C=O, activation energy 81.5 ± 0.4 kcal/mol; ΔE 40.1 ± 0.4 kcal/mol
* CC(C)OC(C)(C)C.[C-]#[O+], activation energy 105.1 ± 0.4 kcal/mol; ΔE 25.2 ± 0.4 kcal/mol

---

From CCO.CP(C)CF
* C.CCOP(C)CF, activation energy 72.1 ± 0.6 kcal/mol; ΔE -9.9 ± 0.6 kcal/mol
* CCOP(C)C.CF, activation energy 76.1 ± 0.6 kcal/mol; ΔE -9.8 ± 0.6 kcal/mol

---

From CO/C=C/CS.NC1=CCC1=O
* CO[C@@H](/C=C\S)[C@@]1(O)CC=C1N, activation energy 39.3 ± 0.8 kcal/mol; ΔE -9.2 ± 0.8 kcal/mol
* CO[C@@H](CCS)[C@@H]1CC(=O)C1=N, activation energy 41.3 ± 0.9 kcal/mol; ΔE -21.0 ± 0.8 kcal/mol
* COC(CCS)NC1=CCC1=O, activation energy 50.4 ± 0.8 kcal/mol; ΔE -21.3 ± 0.8 kcal/mol

---

From CCCC(=O)OC(C)=O.c1c[nH]cn1
* CCC[C@@](O)(OC(C)=O)[C@@H]1C=NC=N1, activation energy 45.0 ± 1.0 kcal/mol; ΔE 6.9 ± 1.0 kcal/mol
* CCCC(=O)OC(C)(O)n1ccnc1, activation energy 52.4 ± 1.0 kcal/mol; ΔE -9.8 ± 1.0 kcal/mol

---

From CCC1(C)CN=NCO1
* C=C(C)CC.C=O.N#N, activation energy 39.4 ± 0.7 kcal/mol; ΔE -24.9 ± 0.7 kcal/mol
* C=NN=C.CCC(C)=O, activation energy 51.8 ± 0.6 kcal/mol; ΔE 13.5 ± 0.6 kcal/mol
* CCC1(C)C=NN=CO1.[H][H], activation energy 56.8 ± 0.7 kcal/mol; ΔE 19.2 ± 0.6 kcal/mol
* CC/C(C)=C\N=N/CO, activation energy 72.0 ± 0.6 kcal/mol; ΔE 12.6 ± 0.6 kcal/mol

---

From Br.CC(=O)OC(=O)CC1CO1
* CC(=O)Br.O=C(O)CC1CO1, activation energy 21.8 ± 0.8 kcal/mol; ΔE -4.2 ± 0.8 kcal/mol
* C[C@@](O)(Br)OC(=O)C[C@@H]1CO1, activation energy 24.3 ± 0.8 kcal/mol; ΔE -7.2 ± 0.8 kcal/mol
* CC(=O)O.O=C(Br)CC1CO1, activation energy 27.5 ± 0.8 kcal/mol; ΔE -3.9 ± 0.8 kcal/mol
* CC(=O)OC(=O)CC(Br)CO, activation energy 27.5 ± 0.8 kcal/mol; ΔE -33.9 ± 0.8 kcal/mol